Calculated relative energies of isomers, kcal/mol (electronic energies, gas phase; best shapes found; from a machine-learned potential)

isomer,energy
C/C=C\N=C\F,0.0
C=C/C=N\CF,7.5 ± 0.4
C=N/C=C\CF,10.8 ± 0.4

---

isomer,energy
N/N=C/C=C/OC(F)(F)F,0.0
N=N/C=C/COC(F)(F)F,6.7 ± 0.7
NNC=C=COC(F)(F)F,25.7 ± 0.7

---

isomer,energy
N/C=C\C=S,0.0
N=C/C=C\S,11.7 ± 0.3
SC1C=CN1,32.7 ± 0.4

---

isomer,energy
CCC(=O)C/C=N\C,0.0
C=N[C@@H]1C[C@@]1(O)CC,17.9 ± 0.6
CCC(=O)C[C]NC,30.6 ± 0.6

---

isomer,energy
CC(=C=S)N=C(C)C,0.0
CC([S-])=C=[N+]=C(C)C,16.7 ± 2.1
CC(C)(C)N=C=C=S,18.4 ± 2.1

---

isomer,energy
CNC#CC(=O)C(N)O,0.0
CN=C=C=C(O)C(N)O,6.2 ± 0.6
NC(O)C(O)=C=C1CN1,28.6 ± 0.6

---

isomer,energy
C=C/C=N\[N+](=O)[O-],0.0
[O-][N+]1=NC=CCO1,3.2 ± 0.5
C=C=C/N=[N+](/[O-])O,25.0 ± 0.5

---

isomer,energy
C=C(C)/N=C/C=C/[Si](C)(C)C,0.0
C[Si](C)(C)/C=C/C=N/C1CC1,10.1 ± 0.8
C[Si](C)(C)C=C=CNC1CC1,30.2 ± 0.8

---

isomer,energy
CC1=C(N)C(O)SC=N1,0.0
CC(=N/C=S)/C(N)=C/O,11.0 ± 0.6
CC1(/N=C\S)C(N)=C1O,53.9 ± 0.6

---

isomer,energy
CCC=C1CCOCC1,0.0
C/C=C1/CCOC1CC,0.6 ± 0.4
C=C[C@@H]1CCO[C@H]1CC,2.9 ± 0.4
C=C/C(=C\CC)CCO,10.6 ± 0.4
CCC1CC=C1CCO,17.8 ± 0.4